Hydrogen shift: 6 computed examples (gas phase, no zero-point energy; closed-shell steps only; ±0.6 kcal/mol)

barrier, reaction energy in kcal/mol
CC1CCN/C1=C\F | CC1=C([CH-]F)[NH2+]CC1 | 83.0 | +58.8
N#CC1=NCCN1 | N#C[C-]1NCC=[NH+]1 | 70.6 | +39.0
C[C@@H]1N2C=C2[C@@H](O)C1(C)C | CC1=[N+]2C[C-]2C(O)C1(C)C | 38.0 | +3.7
CC1CNC=C1CO | CC1=C(CO)[CH-][NH2+]C1 | 69.7 | +52.6
C=C[C@@H]1CN2C[C@@H]1N(C)S2 | C=CC1CN2[CH-]C1[NH+](C)S2 | 77.7 | +62.0
CC1=CS[C@@H](Cl)[C@H]1C | CC1=C[SH+]C(Cl)[C-]1C | 59.4 | +53.3